Lowest calculated barriers found (electronic energies, gas phase; reactants and products apart)

C=COC.N=CCCl

| product | reaction energy (kcal/mol) | barrier (kcal/mol) |
|---|---|---|
| COC(C)N/C=C/Cl | -19 ± 1 | 40 ± 1 |
| COCCN/C=C\Cl | -16 ± 1 | 49 ± 1 |
| COC(CCl)CC=N | -22 ± 1 | 65 ± 2 |


CN.N=CC1CCC1

| product | reaction energy (kcal/mol) | barrier (kcal/mol) |
|---|---|---|
| CNC(N)C1CCC1 | -17 ± 1 | 40 ± 1 |
| C1CCC1.CNC=N | -6 ± 1 | 80 ± 1 |
| C=N.CNC1CCC1 | +9 ± 1 | 111 ± 2 |


CN.N=CBr

| product | reaction energy (kcal/mol) | barrier (kcal/mol) |
|---|---|---|
| Br.CNC=N | -11 ± 1 | 15 ± 1 |